Computed reactant, transition state and product (electronic energies, gas phase; ±0.03 eV)

COOc1ccc(C(=O)OC)cc1 → C=O.COC(=O)C1=CCC(=O)C=C1 (loss of formaldehyde)

Start (Å)
C -0.534 -0.421 1.096
C -0.584 0.931 1.412
C -0.326 1.911 0.453
C -0.011 1.526 -0.836
C 0.049 0.174 -1.176
C -0.214 -0.789 -0.206
O -0.886 1.428 2.652
O -1.131 0.355 3.584
C -0.001 0.340 4.441
C 0.386 -0.179 -2.574
O 0.593 0.625 -3.451
O 0.439 -1.508 -2.771
C 0.751 -1.890 -4.114
H -0.753 -1.161 1.845
H -0.375 2.953 0.736
H 0.197 2.265 -1.597
H -0.172 -1.834 -0.470
H 0.903 0.075 3.892
H -0.230 -0.427 5.177
H 0.122 1.304 4.931
H 0.758 -2.974 -4.113
H 1.723 -1.498 -4.402
H -0.003 -1.510 -4.798

Saddle point (Å), 0.98 eV above the start
C -1.401 -0.797 1.140
C -1.478 0.576 1.581
C -0.753 1.563 0.812
C -0.098 1.203 -0.377
C -0.095 -0.114 -0.783
C -0.748 -1.120 -0.010
O -2.046 0.910 2.642
O -0.277 1.018 3.974
C 0.743 1.410 3.248
C 0.598 -0.438 -2.061
O 1.230 0.361 -2.707
O 0.428 -1.716 -2.418
C 1.055 -2.072 -3.658
H -1.897 -1.541 1.747
H -0.891 2.599 1.088
H 0.402 1.940 -0.988
H -0.710 -2.142 -0.355
H 0.383 1.430 2.117
H 1.567 0.687 3.173
H 1.076 2.444 3.409
H 0.803 -3.113 -3.821
H 2.131 -1.940 -3.583
H 0.672 -1.451 -4.461

Product (Å), -1.14 eV from the start
C -1.569 -0.843 0.954
C -1.645 0.542 1.438
C -0.700 1.546 0.804
C -0.073 1.127 -0.479
C -0.153 -0.139 -0.923
C -0.882 -1.152 -0.162
O -2.417 0.880 2.313
O 0.520 1.103 4.981
C 1.443 1.535 4.339
C 0.509 -0.471 -2.213
O 1.129 0.312 -2.887
O 0.331 -1.758 -2.549
C 0.919 -2.125 -3.802
H -2.140 -1.581 1.498
H -1.220 2.498 0.705
H 0.473 1.854 -1.066
H -0.870 -2.166 -0.534
H 0.095 1.724 1.538
H 2.155 0.866 3.832
H 1.616 2.616 4.232
H 0.667 -3.170 -3.946
H 1.997 -1.989 -3.767
H 0.509 -1.514 -4.600

Bond lengths, start to saddle to product (Å; atoms in order): O7–O8 1.44, 2.22, 3.97; C9–H18 1.09, 1.19, 3.11; C3–H18 4.09, 1.74, 1.10